Easiest reactions found, calculated (electronic energies, gas phase; products apart; from a machine-learned potential, ±0.02 eV)

reactant: C#CC(=S)/C=C\N
product: C#C/C(S)=C/C=N
barrier: 0.51 eV
reaction energy: 0.41 eV

reactant: C#CC(=S)/C=C\N
product: C#CC(S)=C=CN
barrier: 2.92 eV
reaction energy: 1.33 eV

reactant: C#CC(=S)/C=C\N
product: C#C.N=CC=C=S
barrier: 3.06 eV
reaction energy: 1.73 eV